Calculated reaction energies (gas phase, electronic energies; products apart; machine-learned potential, ±3 kJ/mol)

CCN(C)C1(O)OCN1C

| product | reaction energy (kJ/mol) | kind |
|---|---|---|
| CCN(C)C(=O)N(C)CO | -142 |  |
| C=O.CCN(C)/C(O)=N/C | 11 | retro-[2+2] cycloaddition |
| CCNC.CN1COC1=O | -16 |  |
| C=NC.CCN(C)C(=O)O | -84 | retro-[2+2] cycloaddition |
| CCN(C)C(=O)OCNC | -141 |  |

C=C(NC(C)S)[SiH2]C

| product | reaction energy (kJ/mol) | kind |
|---|---|---|
| C[SiH2]/C(C)=[NH+]/C(C)[S-] | 76 | [1,5] hydrogen shift |
| C[SiH2]/C(C)=[NH+]\C(C)[S-] | 70 | [1,5] hydrogen shift |
| C=C([NH2+]C(C)[S-])[SiH2]C | 111 | [1,3] hydrogen shift |
| C=C(/N=C/C)[SiH2]C.S | 72 | loss of hydrogen sulfide |
| C=C1N[C@@H](C)S[Si@H]1C.[H][H] | -15 | loss of hydrogen |
| C[SiH2][C@@H]1CS[C@@H](C)N1 | -47 |  |
| C[SiH2]/C(C)=N\C(C)S | 2 | [1,3] hydrogen shift |

CNOC(Cl)(OC)C(O)O

| product | reaction energy (kJ/mol) | kind |
|---|---|---|
| CNOC(OC)=C(O)O.Cl | 109 | loss of hydrogen chloride |
| CNOC(Cl)(C=O)OC.O | 56 | loss of water |
| C=N.COC(O)(Cl)C(O)O | -82 |  |